Calculated reaction energies (electronic energies, gas phase; reactants and products apart; closed-shell steps only; machine-learned potential, ±0.9 kcal/mol)

reaction, reaction energy (kcal/mol)
CNC.O=C1C=CC(=O)C(C(F)(F)F)=C1>>CN(C)C1(O)C=CC(=O)C(C(F)(F)F)=C1  -10.0
CNC.O=C1C=CC(=O)C(C(F)(F)F)=C1>>CN(C)C1CC(=O)C=C(C(F)(F)F)C1=O  -14.9
CNC.O=C1C=CC(=O)C(C(F)(F)F)=C1>>CN(C)C1CC(=O)C(C(F)(F)F)=CC1=O  -15.5
CNC.O=C1C=CC(=O)C(C(F)(F)F)=C1>>CN(C)C(=O)/C=C\C(=O)/C=C/C(F)(F)F  -12.6
COC(=O)C1=CC(=O)C=CC1=O.CS>>COC(=O)[C@@H]1C(=O)C=CC(=O)[C@H]1SC  -19.6
COC(=O)C1=CC(=O)C=CC1=O.CS>>COC(=O)C1=CC(=O)CC(SC)C1=O  -18.8
O=C1C=CC(=O)C=C1.c1c[nH]cn1>>O=C1C=CC(=O)[C@H]2[C@@H]1[C@H]1C=N[C@@H]2N1  -1.0
O=C1C=CC(=O)C=C1.c1c[nH]cn1>>O=C1C=CC2(C=C1)O[C@@H]1C=N[C@H]2N1  +17.9
O=C1C=CC(=O)C=C1.c1c[nH]cn1>>O=C1C=CC(=O)C(C2N=CCN2)=C1  +3.7
O=C1C=CC(=O)C=C1.c1c[nH]cn1>>O=C1C=CC2=C[C@@H]1[C@H]1N=CN[C@H]1O2  +50.1
O=C1C=CC(=O)C=C1.c1c[nH]cn1>>O=C1C=CC(=O)C(n2ccnc2)C1  -12.5
O=C(O)C(F)Nc1ccncc1>>F.O=C(O)/C=N\c1ccncc1  +20.1
O=C(O)C(F)Nc1ccncc1>>F/C=N/c1ccncc1.O.[C-]#[O+]  +31.9
O=C(O)C(F)Nc1ccncc1>>FCNc1ccncc1.O=C=O  -7.9
C=C1OC=C1O.CCSSC>>C=C1OCC1=O.CCSSC  -23.6
C#CCC(N)C(=O)O>>C=C=C.N=CC(=O)O  +21.8
C#CCC(N)C(=O)O>>C=C=CO/C(O)=C/N  +36.4
C#CCC(N)C(=O)O>>C#CCC(N)=C(O)O  +20.1
C=CC1=CC(=O)C=CC1=O.CC(=O)O>>C[C@@]1(O)CC=C2C(=O)C=CC(=O)[C@@H]2O1  -6.7
C=CC1=CC(=O)C=CC1=O.CC(=O)O>>C=CC1(OC(C)=O)CC(=O)C=CC1=O  -1.5
C=CC1=CC(=O)C=CC1=O.CC(=O)O>>CC(=O)OC/C=C1/CC(=O)C=CC1=O  -8.2
O=C1C=CC(=O)C(C(=O)O)=C1.O=CO>>O=CO[C@@H]1C(=O)C=CC(=O)[C@H]1C(=O)O  -11.2